Calculated reactions, lowest barriers found (gas phase, no zero-point energy; products apart; closed-shell steps only; from a machine-learned potential)

**CC(C)CC(=O)CN**
1. CC(C)CC1(O)CN1; barrier 2.72 ± 0.02 eV, reaction energy 0.93 ± 0.02 eV
2. CC(C)C/C(O)=C\N; barrier 2.96 ± 0.02 eV, reaction energy 0.54 ± 0.02 eV  ([1,3] hydrogen shift)
3. C=N.CC(C)C[C]O; barrier 3.14 ± 0.02 eV, reaction energy 3.49 ± 0.02 eV
4. CC(C)/C=C(\O)CN; barrier 3.15 ± 0.02 eV, reaction energy 0.38 ± 0.02 eV  ([1,3] hydrogen shift)
**CCCC(=O)CCOC**
1. C=CC(=O)CCC.CO; barrier 2.49 ± 0.02 eV, reaction energy 0.72 ± 0.02 eV  (loss of methanol)
2. CC/C=C(/O)CCOC; barrier 3.05 ± 0.02 eV, reaction energy 0.53 ± 0.02 eV  ([1,3] hydrogen shift)
3. CC/C=C(\O)CCOC; barrier 3.21 ± 0.02 eV, reaction energy 0.37 ± 0.02 eV  ([1,3] hydrogen shift)
4. C=COC.CCCC=O; barrier 3.33 ± 0.02 eV, reaction energy 1.14 ± 0.02 eV
5. C=CC.COCCC=O; barrier 3.40 ± 0.02 eV, reaction energy 1.33 ± 0.02 eV  (loss of propene)
6. CCC.O=C1CCOC1; barrier 4.20 ± 0.02 eV, reaction energy 0.31 ± 0.02 eV
**CCCC(=O)C[Si](C)(C)C**
1. CCC/C(O)=C/[Si](C)(C)C; barrier 2.70 ± 0.03 eV, reaction energy 0.49 ± 0.03 eV  ([1,3] hydrogen shift)
2. CC/C=C(\O)C[Si](C)(C)C; barrier 3.11 ± 0.03 eV, reaction energy 0.55 ± 0.03 eV  ([1,3] hydrogen shift)
3. C=CC.C[Si](C)(C)C[C]O; barrier 3.82 ± 0.03 eV, reaction energy 3.43 ± 0.03 eV  (loss of propene)
4. CCC=C=O.C[Si](C)(C)C; barrier 3.84 ± 0.03 eV, reaction energy 1.32 ± 0.03 eV
5. CCC.C[Si](C)(C)C=C=O; barrier 3.97 ± 0.03 eV, reaction energy 0.93 ± 0.03 eV
6. C.C=CC(=O)C[Si](C)(C)C; barrier 4.12 ± 0.09 eV, reaction energy 0.91 ± 0.03 eV  (loss of methane)
7. C.C=[Si](C)CC(=O)CCC; barrier 4.22 ± 0.03 eV, reaction energy 2.31 ± 0.03 eV  (loss of methane)
8. CCCC[Si](C)(C)C.[C-]#[O+]; barrier 4.48 ± 0.09 eV, reaction energy 0.47 ± 0.03 eV  (loss of carbon monoxide)
**O=C(CN[N+](=O)[O-])C[N+](=O)[O-]**
1. O=C(C/N=[N+](\[O-])O)C[N+](=O)[O-]; barrier 1.76 ± 0.03 eV, reaction energy 0.36 ± 0.03 eV  ([1,3] hydrogen shift)
2. C=[N+]([O-])OC(=O)CN[N+](=O)[O-]; barrier 2.18 ± 0.04 eV, reaction energy 0.43 ± 0.03 eV  ([1,3] shift of a group)
3. N=CC(=O)C[N+](=O)[O-].O=NO; barrier 2.25 ± 0.03 eV, reaction energy 0.09 ± 0.03 eV
4. O=C(/C=[N+](/[O-])O)CN[N+](=O)[O-]; barrier 2.59 ± 0.03 eV, reaction energy 0.42 ± 0.03 eV  ([1,3] hydrogen shift)
5. O=NOCC(=O)CN[N+](=O)[O-]; barrier 2.80 ± 0.03 eV, reaction energy 0.03 ± 0.03 eV  ([1,2] shift of a group)
6. O=[N+]1NCC([O-])([N+](=O)[O-])CO1; barrier 2.91 ± 0.03 eV, reaction energy 2.31 ± 0.03 eV
7. N=[N+]([O-])OC1([O-])CO[N+](=O)C1; barrier 3.02 ± 0.03 eV, reaction energy 2.66 ± 0.03 eV